Computed barriers and reaction energies (gas phase, no zero-point energy; reactants and products apart)

reactant: OCC[N:1]=[C:2]=S.[ClH:3]
product: OCC[NH:1][C:2](=S)[Cl:3]
bonds: broken Cl3–H4; formed N1–H4, C2–Cl3
reaction energy: -29 ± 2 kJ/mol
barrier: 111 ± 2 kJ/mol

reactant: OCCN=[C:1]=[S:2].[ClH:3]
product: OCC/N=[C:1](/[SH:2])[Cl:3]
bonds: broken Cl3–H4; formed C1–Cl3, S2–H4
reaction energy: +6 ± 2 kJ/mol
barrier: 119 ± 2 kJ/mol

---

reactant: C(C[NH2:3])N=[C:1]=[S:2]
product: C1C[NH:3][C:1]([SH:2])=N1
bonds: broken N3–H4; formed C1–N3, S2–H4
reaction energy: -1 ± 2 kJ/mol
barrier: 158 ± 2 kJ/mol

reactant: N[CH2:4][CH2:1][N:2]=C=[S:3]
product: C(#[N:2])[SH:3].N[CH:4]=[CH2:1]
bonds: broken C1–N2, C4–H5; formed S3–H5
reaction energy: +106 ± 2 kJ/mol
barrier: 213 ± 2 kJ/mol

reactant: S=C=N[CH2:1][CH2:2][NH2:3]
product: S=C=N[CH:1]=[CH2:2].[NH3:3]
bonds: broken C1–H4, C2–N3; formed N3–H4
reaction energy: +58 ± 2 kJ/mol
barrier: 261 ± 2 kJ/mol

reactant: S=[C:2]=[N:1]CC[NH2:3]
product: S=[C:2]1[NH:1]CC[NH:3]1
bonds: broken N3–H4; formed N1–H4, C2–N3
reaction energy: -64 ± 2 kJ/mol
barrier: 299 ± 2 kJ/mol

reactant: S=[C:2]=N[CH2:1][CH2:3][NH2:4]
product: S=[CH:2]N=[CH2:1].[CH2:3]=[NH:4]
bonds: broken C1–C3, N4–H5; formed C2–H5
reaction energy: +189 ± 2 kJ/mol
barrier: 299 ± 2 kJ/mol

reactant: S=C=N[CH2:1][CH2:2][NH2:3]
product: S=C=N[CH3:1].[CH2:2]=[NH:3]
bonds: broken C1–C2, N3–H4; formed C1–H4
reaction energy: +100 ± 2 kJ/mol
barrier: 326 ± 9 kJ/mol

---

reactant: C[N:1]=[C:2]=S.[ClH:3]
product: C[NH:1][C:2](=S)[Cl:3]
bonds: broken Cl3–H4; formed N1–H4, C2–Cl3
reaction energy: -37 ± 2 kJ/mol
barrier: 104 ± 1 kJ/mol

reactant: CN=[C:1]=[S:2].[ClH:3]
product: C/N=[C:1](/[SH:2])[Cl:3]
bonds: broken Cl3–H4; formed C1–Cl3, S2–H4
reaction energy: +7 ± 1 kJ/mol
barrier: 109 ± 1 kJ/mol

reactant: CN=[C:1]=[S:2].[ClH:3]
product: C[N+]#[C-:1].[SH:2][Cl:3]
bonds: broken C1–S2, Cl3–H4; formed S2–Cl3, S2–H4
reaction energy: +137 ± 2 kJ/mol
barrier: 177 ± 2 kJ/mol

reactant: S=C=[N:2][CH3:1].[ClH:3]
product: S=C=[NH:2].[CH3:1][Cl:3]
bonds: broken C1–N2, Cl3–H4; formed C1–Cl3, N2–H4
reaction energy: +9 ± 1 kJ/mol
barrier: 286 ± 2 kJ/mol

reactant: S=[C:2]=N[CH3:1].[ClH:3]
product: S=[C:2](N=[CH2:1])[Cl:3].[H:4][H:5]
bonds: broken C1–H4, Cl3–H5; formed C2–Cl3, H4–H5
reaction energy: +159 ± 2 kJ/mol
barrier: 314 ± 2 kJ/mol